Computed reactions, easiest found (electronic energies, gas phase; relative to the pair in contact; products in contact; closed-shell steps only; ±0.6 kcal/mol)

Reactions of C#CC/C=C/O.C=[NH2+]
* C#CC/C=C/OC[NH3+], reaction energy -9.3 kcal/mol   Ea = 23.0 kcal/mol  (addition)
* [NH2+]=C/C=C/C/C=C/O, reaction energy -50.8 kcal/mol   Ea = 25.8 kcal/mol  (addition)
* C=[NH+]C(=C)C/C=C/O, reaction energy -35.2 kcal/mol   Ea = 32.8 kcal/mol  (addition)

Reactions of C=[NH2+].O/C=C/c1ccco1
* C=N.O/C=C/C1=[O+]C=CC1, reaction energy +6.0 kcal/mol   Ea = 13.5 kcal/mol  (hydrogen transfer between molecules)
* C[NH2+]C(C=O)c1ccco1, reaction energy -20.5 kcal/mol   Ea = 34.3 kcal/mol  (addition)

Reactions of C=[NH2+].O/C=C/C1CO1
* NCOC/C=C\C=[OH+], reaction energy -10.8 kcal/mol   Ea = 5.5 kcal/mol
* C=N.OC/C=C\C=[OH+], reaction energy +5.6 kcal/mol   Ea = 8.6 kcal/mol
* [NH3+]CO/C=C/C1CO1, reaction energy +4.8 kcal/mol   Ea = 39.4 kcal/mol  (addition)

Reactions of C=[O+]C.O/C=C\C(F)(F)F
* COCF.[OH+]=CC=C(F)F, reaction energy +1.2 kcal/mol   Ea = 10.3 kcal/mol  (halogen transfer)
* COC/[O+]=C/C=C(F)F.F, reaction energy -2.9 kcal/mol   Ea = 21.8 kcal/mol
* C[OH+]CO/C=C\C(F)(F)F, reaction energy -4.2 kcal/mol   Ea = 25.6 kcal/mol  (addition)
* C=O.CF.[OH+]=CC=C(F)F, reaction energy +14.3 kcal/mol   Ea = 31.1 kcal/mol  (loss of fluoromethane)
* C=[OH+].CO/C=C\C(F)(F)F, reaction energy -2.4 kcal/mol   Ea = 52.1 kcal/mol

Reactions of C=[O+]C.O/C=C\c1ccncc1
* COC[n+]1ccc(/C=C\O)cc1, reaction energy -46.9 kcal/mol   Ea = 0.9 kcal/mol  (addition)

Reactions of C=[O+]C.O/C=C\CF
* C=CC=[OH+].C=O.CF, reaction energy -10.8 kcal/mol   Ea = 17.8 kcal/mol  (loss of fluoromethane)
* C=O.C[OH+]/C=C\CF, reaction energy -11.6 kcal/mol   Ea = 49.3 kcal/mol  (substitution at carbon)

Reactions of Nc1ccc(/C=C/O)cc1.O=N[O-]
* C=CO.[NH-]c1ccc(ON=O)cc1, reaction energy +55.4 kcal/mol   Ea = 109.3 kcal/mol

Reactions of O/C=C\CO.O=N[O-]
* O=NO.[O-]/C=C\CO, reaction energy +13.8 kcal/mol   Ea = 19.2 kcal/mol  (hydrogen transfer between molecules)
* [O-][C@@H]1ONO[C@@H]1CO, reaction energy +20.2 kcal/mol   Ea = 48.9 kcal/mol